Computed reactions, easiest found (electronic energies, gas phase; relative to separate molecules; closed-shell steps only; machine-learned potential)

reaction, barrier, reaction energy (kcal/mol)
CC(C)(N)C=O.O=NSC1=CC1>>CC(C)(N)COC1C=C1SN=O  34.2 ± 0.8  -9.3 ± 0.8
CC(C)(N)C=O.O=NSC1=CC1>>CC(C)(N)COC1(SN=O)C=C1  36.5 ± 0.8  -7.6 ± 0.8
CC(C)(N)C=O.O=NSC1=CC1>>CC(C)(N)[C@H](O)[C@H]1C=C1SN=O  69.2 ± 0.8  -15.0 ± 0.8
C[C@]12C[C@H](Br)[C@@]1(N)C2>>C[C@@H]1CC(=N)[C@@H](Br)C1  65.1 ± 2.1  -29.9 ± 0.6
C[C@]12C[C@H](Br)[C@@]1(N)C2>>CC1(C)CC(Br)C1=N  86.5 ± 0.6  -12.7 ± 0.6
C[C@]12C[C@H](Br)[C@@]1(N)C2>>CC1(CCBr)CC1=N  95.6 ± 0.6  +6.3 ± 0.6